Computed reactions, easiest found (gas phase, electronic energies; reactants and products apart; closed-shell steps only)

product, barrier, reaction energy (kcal/mol)

**C=C(C)C(=O)CCN(C)N**
C=NCCC(=O)C(=C)C.N	75 ± 1	-9 ± 1  (loss of ammonia)
C=C(C)C(=O)C/C=N/C.N	79 ± 1	-12 ± 1  (loss of ammonia)
C=C(C)C(=O)NN(C)CC	101 ± 1	-10 ± 1

---

**N[C@@]12C[C@@H]1CON2[SiH3]**
CC1CON([SiH3])C1=N	43 ± 1	-24 ± 1
CC1CO[N+]([SiH2-])=C1N	52 ± 1	0 ± 1
N=C1CC1CON[SiH3]	60 ± 1	+21 ± 1
N[C@@]1(N=[SiH2])C[C@@H]1CO	65 ± 1	-13 ± 1
N=C1CCCON1[SiH3]	67 ± 1	-24 ± 1

---

**CCC1(CN)CN1CO**
C=O.CCC1(CN)CN1	43 ± 1	+17 ± 1  (loss of formaldehyde)
C=NCC(O)(CC)CN	59 ± 1	-16 ± 1
CC/C(=C\N)CNCO	64 ± 1	-13 ± 1
CCC(C)(CN)/N=C/O	65 ± 2	-26 ± 1
CC/C(=C/N)CNCO	70 ± 1	-13 ± 1
C=N.CCC1CN1CO	107 ± 1	+24 ± 1

---

**C=CC(N)=C=NC(N)O**
C/C=C(/N)C#N.NC=O	23 ± 1	-31 ± 1
C=CC(N)C#N.N=CO	24 ± 1	-13 ± 1
C=CC(N)=C=NC=O.N	44 ± 1	+9 ± 1  (loss of ammonia)
C=C/C(N)=C(O)\N=C\N	47 ± 1	-29 ± 1  ([1,3] shift of a group)
C=CC(N)=C=NC=N.O	62 ± 1	+13 ± 1  (loss of water)

---

**CC(C)=CC(C)NO**
CC(=N)C=C(C)C.O	61 ± 1	-29 ± 1  (loss of water)
CC1CC(C)(C)ON1	72 ± 1	-13 ± 1
CC(C)[C@@H]1ON[C@@H]1C	78 ± 1	+9 ± 1
CNC(O)C=C(C)C	80 ± 1	-28 ± 1

---

**CCCC1=C(C)[C@@H](N)[C@H]1C**
C/C=C(CCC)/C(C)=C\N	40 ± 1	-6 ± 1  (ring opening)
CCC[C@H]1[C@H](C)[C@@H]2N[C@]12C	82 ± 1	+11 ± 1
C=C=C(CCC)C(C)CN	104 ± 1	+11 ± 1
CCC=C=C(C)C(N)CC	105 ± 1	+10 ± 1

---

**BrC1=CCSS1.NC=C=C(N)F**
N=C/C(=C(\N)F)[C@@H]1CSS[C@H]1Br	14 ± 1	-54 ± 1  (addition)

---

**C=CS[C@@H](C)[C@H](O)Cl**
C=CSC(C)C=O.Cl	37 ± 1	+11 ± 1  (loss of hydrogen chloride)
C=CS/C(C)=C/O.Cl	45 ± 1	+18 ± 1  (loss of hydrogen chloride)
C=CC(O)Cl.CC=S	46 ± 1	+24 ± 1
C=CS[C@H](O)[C@@H](C)Cl	47 ± 1	+1 ± 1
C/C=C(\O)Cl.CC=S	52 ± 1	+21 ± 1
C/C=C/O.S=CCCl	54 ± 1	+26 ± 1
C[C@H](Cl)S[C@@H](C)C=O	56 ± 1	-7 ± 1

---

**C=CC1(Cl)C=CC=N1**
C=CC1=NC=CC1Cl	25 ± 1	-4 ± 1  ([1,5] shift of a group)
C=CC1C=CN=C1Cl	32 ± 1	-2 ± 1  ([1,5] shift of a group)
C=Cn1cccc1Cl	45 ± 1	-13 ± 1  ([1,5] shift of a group)
Cl[C@@]12[C@H]3C=CN1[C@@H]2C3	49 ± 1	+29 ± 1
C#C.ClC1=CCC=N1	70 ± 1	+38 ± 1  (loss of acetylene)
C=CC1(Cl)C=C[C]N1	80 ± 1	+34 ± 1  ([1,2] hydrogen shift)

---

**CCC(=C=C=C=O)SC**
C=[S+]C(=C=C=C[O-])CC	55 ± 1	+22 ± 1  ([1,6] hydrogen shift)
CSC1(C#CC=O)CC1	66 ± 1	+5 ± 1
CCC(=S)C(C)=C=C=O	68 ± 2	-12 ± 1  ([1,3] shift of a group)

---

**C[C@@H]1N[C@@H](N)[C@H](O)O1**
C[C@@H](O)N[C@@H](N)C=O	44 ± 1	+8 ± 1
C[C@H](N)O[C@@H](O)C=N	59 ± 1	+12 ± 1

---

**C=CCC=C=CS**
C[C@@H]1C[C@@H]1C#CS	41 ± 1	+3 ± 1
C=CC/C=C\C=S	47 ± 1	-16 ± 1  ([1,3] hydrogen shift)
S=CC1=CCCC1	50 ± 1	-38 ± 1
C=CCCC1=CS1	55 ± 1	+14 ± 1
C1=CCCCSC=1	62 ± 1	-10 ± 1